Easiest reactions found, calculated (gas phase, electronic energies; products apart; closed-shell steps only)

COC(=O)C(CSC)(OC)OC
→ C=O.CO/C(O)=C(\CSC)OC: activation energy 3.06 ± 0.04 eV, ΔE +1.72 ± 0.04 eV  (loss of formaldehyde)


COC(C[Si](C)(C)C)OC
→ C=COC.CO[Si](C)(C)C: activation energy 1.96 ± 0.03 eV, ΔE -0.22 ± 0.03 eV
→ COC.C[Si](C)(C)CC=O: activation energy 3.32 ± 0.03 eV, ΔE +0.39 ± 0.03 eV
→ C.COC(=O)C[Si](C)(C)C: activation energy 3.82 ± 0.09 eV, ΔE -1.01 ± 0.03 eV  (loss of methane)
→ COC(C)OC[Si](C)(C)C: activation energy 3.89 ± 0.03 eV, ΔE +0.07 ± 0.03 eV
→ C.C=O.C[Si](C)(C)CC=O: activation energy 3.92 ± 0.03 eV, ΔE +0.56 ± 0.03 eV
→ C.C=[Si](C)CC(OC)OC: activation energy 4.07 ± 0.03 eV, ΔE +2.22 ± 0.03 eV  (loss of methane)


C=CCC(C)(OC)OC
→ C=C/C=C(\C)OC.CO: activation energy 2.86 ± 0.02 eV, ΔE +0.70 ± 0.02 eV  (loss of methanol)
→ C=C(OC)OC.C=CC: activation energy 2.91 ± 0.02 eV, ΔE +1.08 ± 0.02 eV  (loss of propene)
→ C=CCC.COC(C)=O: activation energy 3.93 ± 0.02 eV, ΔE -0.61 ± 0.02 eV
→ CO[C@]1(C)C[C@@H](C)CO1: activation energy 4.04 ± 0.02 eV, ΔE -0.97 ± 0.02 eV